Lowest calculated barriers found (gas phase, electronic energies; products apart)

From C=C1NC(=O)CS1
→ C=C1N=C(O)CS1: Ea = 49.8 ± 0.5 kcal/mol, ΔE +9.2 ± 0.5 kcal/mol
→ CC1=NC(=O)CS1: Ea = 67.4 ± 0.5 kcal/mol, ΔE -2.9 ± 0.5 kcal/mol
→ C=C1NC(O)=CS1: Ea = 74.3 ± 0.5 kcal/mol, ΔE +24.8 ± 0.5 kcal/mol
→ C=C1N=C([O-])C[SH+]1: Ea = 76.2 ± 0.5 kcal/mol, ΔE +48.3 ± 0.5 kcal/mol
→ Cc1[nH+]c([O-])cs1: Ea = 85.6 ± 0.5 kcal/mol, ΔE +11.4 ± 0.5 kcal/mol
→ N=C1CC(=O)CS1: Ea = 86.0 ± 0.5 kcal/mol, ΔE +8.9 ± 0.5 kcal/mol
→ C=C=S.N=C1CO1: Ea = 90.4 ± 0.6 kcal/mol, ΔE +81.8 ± 0.5 kcal/mol
→ C=C1NC(=S)CO1: Ea = 93.9 ± 2.1 kcal/mol, ΔE +16.4 ± 0.5 kcal/mol
→ C=C(N=C=O)SC: Ea = 100.0 ± 0.5 kcal/mol, ΔE +15.8 ± 0.5 kcal/mol